Calculated barriers (gas phase, electronic energies; ±0.7 kcal/mol)

C[BH-:3](C)[O+:2]1[C@@H]([C@H]2CS2)[CH2:1]1>>C[B:3](C)[O:2][C@@H]([C@H]1CS1)[CH3:1]
broken C1–O2, B3–H4; formed C1–H4
barrier 40.8 kcal/mol